Lowest calculated barriers found (gas phase, electronic energies; reactants and products apart; ±0.03 eV)

reaction, reaction energy, barrier (eV)
C=C=C(NC)N(C)CS -> C=C/C(NC)=[N+](/C)C[S-] | -0.17 | 0.55
C=C=C(NC)N(C)CS -> C=C=C(NC)[NH+](C)C[S-] | 0.90 | 1.34
CNCOC(O)(Cl)C=O -> CNCOC(=O)C=O.Cl | -0.11 | 0.84
CNCOC(O)(Cl)C=O -> CN1CO[C@](O)(Cl)[C@H]1O | -0.39 | 1.12
CNCOC(O)(Cl)C=O -> CNC=O.O/C=C(\O)Cl | 0.16 | 2.69
O=C=C1N=C[C]N1.OC(P)=C=CS -> O=C(P)C(=C\S)/C(O)=C1/N=C[C]N1 | -2.47 | 0.01
O=C=C1N=C[C]N1.OC(P)=C=CS -> O=C=C1N=CC(SC=C=C(O)P)N1 | -1.73 | 0.12
O=C=C1N=C[C]N1.OC(P)=C=CS -> O=C=C1N=CC(PC(O)=C=CS)N1 | -1.90 | 0.49
CC(O)/C=N/O.CS/N=C(\C)N -> CSN[C@](C)(N)O[C@H](C)/C=N/O | -0.20 | 1.43
C=C(N)OCF.CC1(O)C=CN1 -> C[C@@](N)(OCF)N1C=C[C@]1(C)O | -1.11 | 1.88
C=C(N)OCF.CC1(O)C=CN1 -> C=C(N[C@H]1C[C@@](C)(O)N1)OCF | -1.13 | 2.11
CO[C@]1(O)C(=O)CC[C@H]1N -> CO/C(O)=C(/O)CCC=N | 1.10 | 2.13
CO[C@]1(O)C(=O)CC[C@H]1N -> CO[C@@]1(O)[C@H]2CC[C@]1(O)N2 | 1.04 | 3.91
CO[C@]1(O)C(=O)CC[C@H]1N -> CCC(=O)C(O)(C=N)OC | 0.61 | 4.42